Substituent effects on [R]C=C with cyclopentadiene ([4+2] cycloaddition), computed (gas phase, electronic energies; relative to separate molecules; lowest routes found; machine-learned potential)

R = vinyl: C1=CCC=C1.C=CC=C → C=C[C@@H]1C[C@H]2C=C[C@@H]1C2

R,barrier / kcal/mol,reaction energy / kcal/mol
difluoromethyl,18.1 ± 0.7,-29.9 ± 0.7
H,18.5 ± 0.3,-28.8 ± 0.3
vinyl,19.3 ± 0.4,-24.1 ± 0.4
allyl,20.3 ± 0.4,-28.0 ± 0.4
cyclopropyl,24.8 ± 0.4,-26.8 ± 0.4